Easiest reactions found, calculated (gas phase, electronic energies; reactants and products apart)

Reactions of CCC(=N)CCCN
→ CCC1(N)CCCN1: activation energy 45.0 ± 0.6 kcal/mol; ΔE -7.1 ± 0.6 kcal/mol
→ CCC(N)CCC=N: activation energy 51.9 ± 0.6 kcal/mol; ΔE 1.9 ± 0.6 kcal/mol
→ CC/C(N)=C/CCN: activation energy 69.8 ± 0.6 kcal/mol; ΔE 2.2 ± 0.6 kcal/mol
→ CCCNC(=N)CC: activation energy 79.1 ± 0.6 kcal/mol; ΔE -7.3 ± 0.6 kcal/mol
→ C=CC(=N)CC.CN: activation energy 84.2 ± 2.1 kcal/mol; ΔE 23.4 ± 0.6 kcal/mol
→ CC.N#CCCCN: activation energy 99.8 ± 0.6 kcal/mol; ΔE 4.3 ± 0.6 kcal/mol

Reactions of O=C1CCOC(Cl)=N1
→ C=C.O=C=NC(=O)Cl: activation energy 41.6 ± 0.6 kcal/mol; ΔE 14.0 ± 0.6 kcal/mol
→ OC1=CCOC(Cl)=N1: activation energy 67.2 ± 0.6 kcal/mol; ΔE 12.5 ± 0.6 kcal/mol
→ CC1C(=O)N1C(=O)Cl: activation energy 68.0 ± 0.6 kcal/mol; ΔE 20.5 ± 0.6 kcal/mol
→ C=CC(=O)NC(=O)Cl: activation energy 75.4 ± 0.6 kcal/mol; ΔE -8.6 ± 0.6 kcal/mol

Reactions of CB(O)N1CC1
→ CB([O-])[NH+]1CC1: activation energy 41.0 ± 0.4 kcal/mol; ΔE 18.1 ± 0.4 kcal/mol
→ CB=NCCO: activation energy 64.8 ± 0.4 kcal/mol; ΔE 25.2 ± 0.4 kcal/mol
→ C.O=BN1CC1: activation energy 66.7 ± 0.4 kcal/mol; ΔE 19.3 ± 0.4 kcal/mol
→ C1=NC1.CBO: activation energy 76.3 ± 0.4 kcal/mol; ΔE 58.1 ± 0.4 kcal/mol

Reactions of C/N=c1\[nH]onc1C.C=CC(O)PS
→ C=N[C@]1([C@@H](C)[C@H](O)PS)NON=C1C: activation energy 39.1 ± 1.0 kcal/mol; ΔE -16.6 ± 1.0 kcal/mol

Reactions of C#CC(=C)CCN
→ C=C1[C-]=C[NH2+]CC1: activation energy 39.7 ± 0.5 kcal/mol; ΔE 39.0 ± 0.5 kcal/mol
→ C#CC(=C)C.C=N: activation energy 49.6 ± 0.5 kcal/mol; ΔE 21.0 ± 0.5 kcal/mol
→ C#C[C@]1(C)C[C@@H]1N: activation energy 63.4 ± 0.5 kcal/mol; ΔE 5.3 ± 0.5 kcal/mol
→ C=C1CCNC1=C: activation energy 67.3 ± 2.1 kcal/mol; ΔE -30.1 ± 0.5 kcal/mol

Reactions of CC1CC=N1.O=C1OC12CC2
→ CC1=N[C@H](O[C@@H]2OC23CC3)C1: activation energy 45.4 ± 0.8 kcal/mol; ΔE -10.2 ± 0.8 kcal/mol